Computed reactant, transition state and product (electronic energies, gas phase; machine-learned potential, ±0.6 kcal/mol)

N=C(PNSN)C(=S)Br → N.N=C([PH]#[N+][S-])C(=S)Br (loss of ammonia)

Reactant (Å):
N -1.603 -1.233 -0.850
C -0.476 -1.464 -0.310
P 0.226 -0.535 1.143
N -0.764 0.857 1.036
S -0.610 2.047 -0.150
N 0.887 2.742 0.157
C 0.340 -2.622 -0.764
S 1.730 -3.014 -0.048
Br -0.367 -3.599 -2.220
H -2.029 -0.413 -0.412
H 1.380 -0.069 0.479
H -1.080 1.205 1.929
H 0.846 3.694 0.482
H 1.560 2.615 -0.582

Transition state (Å), 48 kcal/mol above it:
N -1.677 -1.293 -0.792
C -0.529 -1.627 -0.354
P 0.425 -0.634 0.902
N -0.381 0.844 0.760
S -0.095 1.853 -0.590
N 0.474 3.016 0.650
C 0.075 -2.920 -0.772
S 1.383 -3.532 -0.059
Br -0.801 -3.797 -2.209
H -1.938 -0.395 -0.369
H 1.558 -0.480 0.056
H 0.132 2.099 1.337
H -0.059 3.878 0.701
H 1.472 3.200 0.630

Product (Å), at +27 kcal/mol:
N -1.879 -1.600 -1.004
C -0.668 -1.822 -0.685
P 0.494 -0.563 0.026
N -0.460 0.804 -0.404
S 0.236 2.166 -0.752
N 0.711 3.315 1.538
C -0.109 -3.198 -0.777
S 1.379 -3.541 -0.260
Br -1.255 -4.495 -1.529
H -2.091 -0.607 -0.872
H 1.459 -0.578 -1.005
H 0.359 2.652 2.216
H 0.183 4.170 1.636
H 1.677 3.509 1.764

Bond lengths, start to saddle to product (Å; atoms in order): N4–H12 1.01, 1.47, 3.31; S5–N6 1.68, 1.79, 2.61; N6–H12 3.06, 1.20, 1.01


C=CC(O)(CF)CS → C/C=C(\O)CF.C=S

Reactant (Å):
C 1.914 -0.409 -1.068
C 0.628 -0.072 -1.015
C -0.094 0.311 0.251
O 0.752 0.335 1.377
C -0.601 1.746 0.146
F -1.468 1.861 -0.930
C -1.284 -0.629 0.485
S -0.773 -2.296 0.974
H 2.525 -0.414 -0.177
H 2.381 -0.670 -2.006
H 0.026 -0.050 -1.917
H 0.843 -0.580 1.674
H 0.235 2.423 -0.010
H -1.141 2.017 1.053
H -1.922 -0.671 -0.394
H -1.875 -0.261 1.324
H -0.105 -2.587 -0.149

Transition state (Å), 41 kcal/mol above it:
C 1.543 -1.022 -0.906
C 0.626 0.078 -0.955
C 0.059 0.548 0.240
O 0.748 0.419 1.422
C -0.697 1.853 0.235
F -1.436 1.973 -0.926
C -1.255 -0.798 0.351
S -0.584 -2.274 0.880
H 2.344 -0.891 -0.182
H 1.898 -1.373 -1.867
H 0.122 0.350 -1.872
H 0.692 -0.519 1.690
H 0.008 2.683 0.284
H -1.371 1.902 1.089
H -1.803 -0.790 -0.586
H -1.750 -0.227 1.131
H 0.896 -1.862 -0.406

Product (Å), at +21 kcal/mol:
C 1.351 -1.070 -1.178
C 0.692 0.274 -1.159
C 0.337 0.951 -0.067
O 0.462 0.541 1.231
C -0.263 2.321 -0.072
F -0.350 2.831 -1.350
C -1.843 -1.726 1.415
S -0.497 -2.571 1.678
H 1.716 -1.369 -0.197
H 2.204 -1.062 -1.854
H 0.496 0.763 -2.102
H 0.611 -0.414 1.269
H 0.350 2.993 0.530
H -1.269 2.295 0.352
H -2.820 -2.198 1.422
H -1.811 -0.656 1.229
H 0.670 -1.849 -1.526

Bond lengths, start to saddle to product (Å; atoms in order): C3–C7 1.53, 1.88, 3.76; S8–H17 1.34, 2.00, 3.49; C1–H17 3.11, 1.17, 1.09


CCc1cc(N)no1 → CCc1cc(=N)[nH]o1 ([1,3] hydrogen shift)

Reactant (Å):
C -0.546 -0.388 -1.035
C -0.162 0.312 0.059
O -0.659 -0.256 1.170
N -1.402 -1.391 0.810
C -1.332 -1.446 -0.496
C 0.669 1.530 0.254
C 1.901 1.260 1.116
N -2.027 -2.411 -1.204
H -0.328 -0.176 -2.065
H 0.960 1.899 -0.728
H 0.052 2.299 0.721
H 2.469 2.176 1.266
H 1.608 0.874 2.089
H 2.550 0.526 0.642
H -1.536 -2.753 -2.012
H -2.341 -3.167 -0.615

Transition state (Å), 64 kcal/mol above it:
C -0.277 -0.490 -1.187
C -0.125 0.221 -0.036
O -0.722 -0.360 1.029
N -1.200 -1.606 0.533
C -1.116 -1.581 -0.803
C 0.572 1.502 0.246
C 1.788 1.310 1.152
N -2.057 -2.436 -1.208
H 0.051 -0.198 -2.167
H 0.868 1.939 -0.707
H -0.137 2.187 0.713
H 2.272 2.265 1.343
H 1.491 0.878 2.104
H 2.513 0.644 0.687
H -1.849 -3.043 -1.990
H -2.197 -2.340 0.258

Product (Å), at +19 kcal/mol:
C -0.364 -0.554 -1.157
C -0.181 0.175 -0.044
O -0.773 -0.375 1.046
N -1.272 -1.642 0.617
C -1.195 -1.690 -0.794
C 0.555 1.437 0.218
C 1.768 1.224 1.123
N -1.791 -2.617 -1.437
H -0.015 -0.318 -2.145
H 0.859 1.850 -0.743
H -0.132 2.148 0.678
H 2.265 2.172 1.316
H 1.466 0.794 2.075
H 2.482 0.549 0.656
H -1.592 -2.534 -2.428
H -2.208 -1.731 0.987

Changing bonds at start, saddle and product (Å; atoms numbered as listed): N8–H16 1.01, 1.48, 2.61; N4–H16 2.46, 1.27, 1.01